Computed reactions and their energies (gas phase, no zero-point energy; relative to separate molecules; closed-shell steps only; machine-learned potential)

reactant: C=CC=C.COCc1ccncc1
product: COCC1=CC=N[C@@H]2CC=CC[C@H]12
reaction energy: -13.0 ± 0.9 kcal/mol

reactant: C=CC=C.COCc1ccncc1
product: C/C=C\Cc1cnccc1COC
reaction energy: -23.6 ± 0.9 kcal/mol


reactant: C=C/C=C/OC.COCOC
product: COC/C=C\CCOCOC
reaction energy: -14.2 ± 0.4 kcal/mol


reactant: C=C/C=C/OC.COCOC(F)(F)F
product: CO/C=C/CCC(OC)OC(F)(F)F
reaction energy: -23.4 ± 1.0 kcal/mol


reactant: C=C/C=C\OC.COCN
product: C/C=C\C(COCN)OC
reaction energy: -20.6 ± 0.7 kcal/mol


reactant: C=C/C=C/OC.COCNC(C)=O
product: COCN[C@@]1(C)OCC=C[C@@H]1OC
reaction energy: 2.1 ± 0.9 kcal/mol

reactant: C=C/C=C/OC.COCNC(C)=O
product: C/C=C/C(OC)O/C(C)=N\COC
reaction energy: 3.6 ± 0.9 kcal/mol

reactant: C=C/C=C/OC.COCNC(C)=O
product: C=C=C[C@@H](OC)O[C@H](C)NCOC
reaction energy: 27.9 ± 0.9 kcal/mol


reactant: C=C/C=C/OC.COC[SiH3]
product: COC/C=C\C[SiH2]COC
reaction energy: -23.7 ± 0.7 kcal/mol

reactant: C=C/C=C/OC.COC[SiH3]
product: CO/C=C/C(C)[SiH2]COC
reaction energy: -24.9 ± 0.7 kcal/mol

reactant: C=C/C=C/OC.COC[SiH3]
product: C/C=C\C(COC[SiH3])OC
reaction energy: -17.4 ± 0.7 kcal/mol

reactant: C=C/C=C/OC.COC[SiH3]
product: COC/C=C/C[SiH2]COC
reaction energy: -24.9 ± 0.7 kcal/mol


reactant: C=CC(=C)OC.C=CCOC
product: COCC1CC=C(OC)CC1
reaction energy: -45.7 ± 0.4 kcal/mol

reactant: C=CC(=C)OC.C=CCOC
product: COCC1CCC=C(OC)C1
reaction energy: -45.6 ± 0.4 kcal/mol

reactant: C=CC(=C)OC.C=CCOC
product: C=C(OC)C(C)C/C=C\OC
reaction energy: -26.9 ± 0.5 kcal/mol


reactant: C=CC(=C)OC.COCCC(=O)O
product: C=C=C(CC(O)(O)CCOC)OC
reaction energy: 16.0 ± 0.5 kcal/mol


reactant: C#CCCOC.C=CC(=C)OC
product: COCCC1=CCC=C(OC)C1
reaction energy: -58.2 ± 0.5 kcal/mol

reactant: C#CCCOC.C=CC(=C)OC
product: C=C=C(C/C=C/CCOC)OC
reaction energy: -17.1 ± 0.5 kcal/mol


reactant: C=CC(=C)OC.COCC(C)C
product: C=C(CCC(C)(C)COC)OC
reaction energy: -22.8 ± 0.5 kcal/mol


reactant: C=CC(=C)OC.COCCCO
product: C=CC(C)(OC)OCCCOC
reaction energy: -17.2 ± 0.5 kcal/mol

reactant: C=CC(=C)OC.COCCCO
product: C=C(CCC(CCO)OC)OC
reaction energy: -24.6 ± 0.5 kcal/mol


reactant: C=CC(=C)OC.CC#CCOC
product: COCC1=C(C)CC=C(OC)C1
reaction energy: -57.2 ± 0.5 kcal/mol